[1,3] shift of a group: 6 computed examples (gas phase, no zero-point energy; closed-shell steps only)

reaction energy, barrier in kcal/mol
NC1(N)NOC(C#CS)O1 → NC1(N)NOC=C=C(S)O1: +16.5 ± 0.7, 64.0 ± 0.7
C/[O+]=C(\O)C[Si](C)(C)C → C=C(OC)[OH+][Si](C)(C)C: +10.2 ± 0.6, 38.5 ± 0.6
C/C=N/C=C(\C)OC → C/C=N/C(C)C(C)=O: -18.6 ± 0.6, 71.5 ± 2.1
CBN(C)C(C)(F)Br → C[BH-](F)/[N+](C)=C(/C)Br: -7.4 ± 0.6, 32.6 ± 0.6
NOC(N)(Cl)C=C=O → NOC(=O)/C=C(\N)Cl: -26.9 ± 0.6, 25.4 ± 0.6
CNC(=S)CC(C)F → CSC(=N)CC(C)F: +7.4 ± 0.6, 72.9 ± 0.6